Easiest reactions found, calculated (electronic energies, gas phase; reactants and products apart; closed-shell steps only)

product, barrier, reaction energy (kcal/mol)

From C#CC(O)F.CONSC=O
CO/N=[S+]\[CH-]O[C@H]1CO[C@@H]1F	99.2 ± 0.8	+14.0 ± 0.8


From CC=C=C(C)[Si](C)(O)CO
C/C=C1\OC[Si@](C)(O)[C@@H]1C	55.2 ± 0.7	-18.3 ± 0.7
C/C=C1/OC[Si@](C)(O)[C@H]1C	56.4 ± 0.7	-17.0 ± 0.7
C/C=C\[C@]1(C)O[Si@@]1(C)CO	61.2 ± 0.8	+21.5 ± 0.7
C/C=C/[C@]1(C)OC[Si@]1(C)O	66.3 ± 0.7	-2.0 ± 0.7
C.CC=C=C(C)[Si](=O)CO	68.6 ± 0.7	+37.5 ± 0.7
C/C=C/[C@]1(C)OC[Si@@]1(C)O	69.1 ± 0.7	-0.7 ± 0.7
C.CC#C/C(C)=[Si](/O)CO	87.2 ± 0.7	+52.2 ± 0.7


From CC1=C2CCC[C@H]1[C@H](C)CC2
C=C1CCCC=C1C.C=CC	30.4 ± 0.5	-12.5 ± 0.5
C=C[C@@H]1[C@@H](C)C(=C)CC[C@H]1C	54.4 ± 0.5	-31.2 ± 0.4


From CC(C)C/C(C#N)=N/O
CC(C)C/C(C#N)=[NH+]/[O-]	58.1 ± 0.6	+11.2 ± 0.6
C=C(C#N)NO.C=CC	64.1 ± 0.7	+38.3 ± 0.6
CC1CC(=N)/C(=N\O)C1	89.6 ± 2.1	-3.3 ± 0.6